Loss of ethane, calculated (electronic energies, gas phase; products apart; closed-shell steps only)

(barrier, reaction energy; kJ/mol)
CC[C@@H](N)[C@]1(C)CCO1>>CC.CC1(C=N)CCO1  445 ± 3  +76 ± 3
CCC(NC=O)=C(C)C>>CC.CC(C)=C=NC=O  439 ± 3  +163 ± 3
CCCC/C=C(\O)CC>>CC.CCCCC=C=O  380 ± 2  +77 ± 2
CCC1(C)NCCO1>>CC.CC1=NCCO1  386 ± 2  +26 ± 2
CC[C@@H]1CB(C=N)NC[C@@H]1C>>CC.CC1C=CB(C=N)NC1  430 ± 3  +86 ± 3
C=C(C)C(S)(CC)C(=O)O>>C=C(C)C(=S)C(=O)O.CC  330 ± 3  +78 ± 3